Loss of ethanol, calculated (gas phase, no zero-point energy; products apart; closed-shell steps only; ±0.7 kcal/mol)

(reaction energy, barrier; kcal/mol)
CCOC(C)(C#N)C#CC=O>>CC(=C=C=C=O)C#N.CCO  +12.8  72.7
CCO[C@@H](CF)[C@H](S)CN>>CCO.NCC(S)/C=C/F  +18.1  75.0
CCO[C@@H](CC)[C@@H](O)NC>>CC/C=C(/O)NC.CCO  +15.9  78.1
CCOC(CN)(CF)OC>>CCO.CO/C(=C/N)CF  +19.6  78.2